Substitution at carbon, calculated barrier and reaction energy (gas phase, no zero-point energy; relative to the pair in contact; products in contact; closed-shell steps only)

(barrier, reaction energy; kcal/mol)
C=[N+]([O-])[O-].COC(=O)OCCC#N → C=[N+]([O-])OC.N#CCCOC(=O)[O-]: 63.9 ± 0.9, -2.5 ± 0.9
C=NCSC.C=[N+]([O-])[O-] → C=NC[S-].C=[N+]([O-])OC: 33.6 ± 0.7, 15.1 ± 0.6
C=NCSC.C=[N+]([O-])[O-] → C=NCO[N+](=C)[O-].C[S-]: 40.0 ± 0.6, 16.5 ± 0.6
C=[N+]([O-])[O-].COC(=O)OCCC#N → O=N[O-].[CH2-][O+](CCC#N)C(=O)OC: 83.9 ± 2.2, 76.2 ± 0.9